Computed reactions, easiest found (electronic energies, gas phase; relative to separate molecules; products apart, ions in contact; closed-shell steps only)

reaction, barrier, reaction energy (kJ/mol)
C=C1CC1Br.S=C1C=CC1>>Br[C@@H]1C[C@@]12CSC1=C[C@@H]2C1  103 ± 3  -36 ± 3
C=C1CC1Br.S=C1C=CC1>>Br[C@@H]1C[C@]12C[C@@H]1C=C(C1)S2  107 ± 3  -25 ± 3
C=C1CC1Br.S=C1C=CC1>>S[C@@]1(CC2=C[C@@H]2Br)C=CC1  119 ± 3  -55 ± 3
C=C1CC1Br.S=C1C=CC1>>Br[C@@H]1C=C1CS[C@@H]1C=CC1  131 ± 3  -36 ± 3
C=C1CC1Br.S=C1C=CC1>>C[C@@]1([C@@H]2C=CC2=S)C[C@@H]1Br  134 ± 3  -161 ± 3
C=C1CC1Br.S=C1C=CC1>>BrC1=C(CSC2C=CC2)C1  143 ± 3  -12 ± 3
C=C1CSC1.C[SiH2]C(O)O>>C[SiH2]C(O)OC1(C)CSC1  207 ± 3  -90 ± 3
C=C1CSC1.C[SiH2]C(O)O>>C=C(C)CS[SiH](C)C(O)O  209 ± 9  -214 ± 3
C=C1CSC1.C[SiH2]C(O)O>>C[SiH2]C(O)OCC1CSC1  244 ± 3  -68 ± 3
C#COC[BH-](O)[S+](O)CC#CCl>>C#COC[BH-]([OH2+])SOC(Cl)=C=C  143 ± 4  40 ± 4
COC1C(C)=C1N>>C=O.CC1C=C1N  187 ± 2  70 ± 2
COC1C(C)=C1N>>C=O.CC1=CC1N  206 ± 2  77 ± 2
COC1C(C)=C1N>>COC1(C)C=C1N  229 ± 2  1 ± 2
COC1C(C)=C1N>>C=C1C=C1N.CO  250 ± 2  95 ± 2
COC1C(C)=C1N>>COC1=C(C)C1=N.[H][H]  316 ± 2  128 ± 2
COC1C(C)=C1N>>COCC(C)=C=N  339 ± 2  -75 ± 2
C#C[C@@H]1C[C@H]1F.NC(S)CO>>N[C@H](S)CO/C=C/[C@@H]1C[C@H]1F  219 ± 3  -122 ± 3
C#C[C@@H]1C[C@H]1F.NC(S)CO>>C=C(S[C@@H](N)CO)[C@@H]1C[C@H]1F  258 ± 3  -143 ± 3
C[C@@H]1[C@@H](Cl)CNN1C>>CC1=CCNN1C.Cl  236 ± 2  68 ± 2
C[C@@H]1[C@@H](Cl)CNN1C>>CC1C=CNN1C.Cl  258 ± 2  73 ± 2
C[C@@H]1[C@@H](Cl)CNN1C>>CC1C=CN[NH+]1C.[Cl-]  277 ± 2  69 ± 2
C[C@@H]1[C@@H](Cl)CNN1C>>C=N[C@H](C)[C@@H](Cl)CN  291 ± 2  -48 ± 2
C[C@@H]1[C@@H](Cl)CNN1C>>CC1C(Cl)[CH-]N[NH+]1C  310 ± 2  297 ± 2
C[C@@H]1[C@@H](Cl)CNN1C>>C=NN(C)C(C)CCl  373 ± 9  40 ± 2
C[C@@H]1[C@@H](Cl)CNN1C>>C/C=C/Cl.C/N=N/C  441 ± 2  121 ± 2
CCC1COC=C1C=N>>CC/C(C)=C(\C=N)C=O  260 ± 3  9 ± 3
CCC1COC=C1C=N>>C=C(CC)C(C=N)C=O  279 ± 3  33 ± 3
CCC1COC=C1C=N>>C=C.N=CC1=CCOC1  291 ± 3  138 ± 3
CCC1COC=C1C=N>>CC[C@@H]1CO[C][C@@H]1C=N  310 ± 3  200 ± 3
NC#CC1N=CN(P)CCS1>>NC=C=C/N=C\N(P)CC=S  182 ± 3  53 ± 3
NC#CC1N=CN(P)CCS1>>N=C=C=CSCCN(P)C=N  190 ± 3  7 ± 3
NC#CC1N=CN(P)CCS1>>N[C]/C=C1\N=CN(P)CCS1  250 ± 3  15 ± 3
NC#CC1N=CN(P)CCS1>>NC#CC1=NC=NCCS1.P  274 ± 3  64 ± 3
NC#CC1N=CN(P)CCS1>>N=C=CC1N=CN(P)CCS1  313 ± 3  -58 ± 3
NC#CC1N=CN(P)CCS1>>CCS/C(C#CN)=N/C=N/P  333 ± 3  -13 ± 3
NC#CC1N=CN(P)CCS1>>C=CN(P)/C=N\C(S)C#CN  348 ± 9  70 ± 3